Calculated reaction energies (electronic energies, gas phase; closed-shell steps only; machine-learned potential)

reactant: CC(=O)C/C=[CH:3]\[C@@H:2]1C[C@@H:1]1C#[CH:4]
product: CC(=O)CC=[C:3]=[CH:2]C[CH:1]=C=[CH2:4]
bonds: broken C1–C2, C3–H5; formed C4–H5
reaction energy: 5.5 ± 0.4 kcal/mol

reactant: C#C[C@H:2]1[CH2:1][C@H:3]1/C=C\CC(C)=O
product: C#C[C:2](=[CH2:1])[CH2:3]/C=C\CC(C)=O
bonds: broken C1–C3, C2–H4; formed C3–H4
reaction energy: -6.7 ± 0.4 kcal/mol

reactant: C#C[C@H]1C[C@H]1/C=C\[CH2:1]C(C)=[O:2]
product: C#C[C@H]1C[C@H]1/C=C\[CH:1]=C(\C)[OH:2]
bonds: broken C1–H3; formed O2–H3
reaction energy: 4.9 ± 0.4 kcal/mol

* * *

reactant: C(/[C@@H:2]1C[C@@H:1]1[SH:4])=[CH:3]\c1ccncc1
product: C(=[CH:2]/C[CH:1]=[S:4])/[CH2:3]c1ccncc1
bonds: broken C1–C2, S4–H5; formed C3–H5
reaction energy: -2.6 ± 0.8 kcal/mol

reactant: C(/[C@@H:2]1C[C@@H:1]1[SH:4])=[CH:3]\c1ccncc1
product: C(=[CH:2]\C[CH:1]=[S:4])/[CH2:3]c1ccncc1
bonds: broken C1–C2, S4–H5; formed C3–H5
reaction energy: -3.3 ± 0.8 kcal/mol

reactant: C(=C\[C@@H]1[CH2:1][C@@H:2]1[SH:3])/c1ccncc1
product: C(=C\C([CH3:1])[CH:2]=[S:3])/c1ccncc1
bonds: broken C1–C2, S3–H4; formed C1–H4
reaction energy: -6.5 ± 0.8 kcal/mol

* * *

reactant: C=C[C@@H:2]1C[C@@H:1]1[CH2:3]C(=O)O
product: C=C[CH2:2]C/[CH:1]=[CH:3]/C(=O)O
bonds: broken C1–C2, C3–H4; formed C2–H4
reaction energy: -6.7 ± 0.4 kcal/mol